Calculated reactions, lowest barriers found (gas phase, no zero-point energy; relative to separate molecules; from a machine-learned potential, ±0.8 kcal/mol)

Start: C/C=C(\F)Cl.NN/C=C(/N)O

| product | barrier (kcal/mol) | reaction energy (kcal/mol) |
|---|---|---|
| C[C@@H]([C@H](F)Cl)[C@H](NN)C(=N)O | 31.1 | -36.3 |
| CC[C@@](F)(Cl)[C@](N)(O)/C=N/N | 31.6 | -35.8 |
| C[C@@H]([C@H](F)Cl)[C@@](N)(O)/C=N\N | 32.1 | -32.0 |